Hydrogen shift, calculated barrier and reaction energy (gas phase, electronic energies; closed-shell steps only; ±3 kJ/mol)

(barrier, reaction energy; kJ/mol)
N#CC(O)(CCCl)c1ccc(N)cc1>>N#CC(O)(CCCl)C1=CCC(=N)C=C1  341  119
CC[C@]1(CO)CNC[C@H]1C>>CCC1(CO)C[NH2+]C[C-]1C  343  304
CCCN1SC=C(C)C1C>>CCCN1[SH+]C=C(C)[C-]1C  245  205
C[C@H]1[C@@H](O)CNC1(C)C>>CC1[C-](O)C[NH2+]C1(C)C  325  293
CC(=O)/C=C/c1ccc(N)cc1>>CC(=O)/C=C/C1=CCC(=N)C=C1  343  116
C=NC1=CCNC=C1>>C=NC1=C[CH-][NH+]=CC1  206  85
N#CC(O)(CBr)c1ccc(N)cc1>>N#CC(O)(CBr)C1=CCC(=N)C=C1  345  123
CC1=NS[C@]2(Br)C[C@H]12>>CC1=N[SH+]C2(Br)[CH-]C12  344  336
CN1NCS[C@@H]2C[C@@]1(N)C2>>C[NH+]1N[CH-]SC2CC1(N)C2  284  268
CN1N=COC1F>>C[N+]1=C(F)OC[N-]1  310  189